Computed barriers for different R in [R]CC(=O)C=C with hydrogen chloride (addition) (gas phase, electronic energies; relative to separate molecules; lowest routes found; ±0.7 kcal/mol)

R = trifluoromethyl: C=CC(=O)CC(F)(F)F.Cl → O/C(=C\CCl)CC(F)(F)F

barrier, reaction energy (kcal/mol)
- 4-methoxyphenyl  10.5  -9.1
- chloromethyl  12.3  -9.4
- trifluoromethyl  12.5  -10.0
- carboxymethyl  13.0  -9.6
- hydroxymethyl  13.0  -6.7
- cyclobutyl  13.1  -8.4
- difluoromethyl  13.8  -8.8
- cyanomethyl  13.9  -8.3